Computed reactions and their energies (gas phase, electronic energies; products apart; from a machine-learned potential, ±0.8 kcal/mol)

{"reactant": "O=CN(/C=C/CS)OC(=O)Cl", "reactions_kcal_mol": [{"product": "O=C/N=C/C(CS)OC(=O)Cl", "reaction_energy": -32.4, "type": "[3,3] sigmatropic shift"}, {"product": "O=C/N=C\\C(CS)OC(=O)Cl", "reaction_energy": -33.1, "type": "[3,3] sigmatropic shift"}, {"product": "O=C(O)Cl.O=CN=C=CCS", "reaction_energy": -10.8}, {"product": "O=CN(CC1CS1)OC(=O)Cl", "reaction_energy": -3.4}]}